Computed barriers and reaction energies (gas phase, electronic energies; relative to separate molecules; from a machine-learned potential, ±0.8 kcal/mol)

C=C(C)C[C@@:1]1([SH:2])[C@@H](C)[SiH2:3]1 → C=C(C)C[C:1](C(C)[SiH3:3])=[S:2] (rearrangement): broken C1–Si3, S2–H4; formed Si3–H4; activation energy 30.7 kcal/mol   reaction energy -16.2 kcal/mol

* * *

FC1C[C:3](F)=[N:4]1.O[CH:1]1C[CH:2]=C1F → O[C:1]1=C(F)[C@@H:2]([C@@:3]2(F)C[C@@H](F)[NH:4]2)C1 (addition): broken C1–H5; formed C2–C3, H5–N4; activation energy 33.6 kcal/mol   reaction energy -30.2 kcal/mol

FC1=[N:3]C(F)[CH2:4]1.OC1C[CH:1]=[C:2]1F → O[C@H]1C[CH2:1][C@:2]1(F)[N:3]1C(F)=[CH:4][C@H]1F (addition): broken C4–H5; formed C1–H5, C2–N3; activation energy 46.2 kcal/mol   reaction energy -16.6 kcal/mol